Isomers, calculated energies in kJ/mol (gas phase, electronic energies; best shapes found; machine-learned potential, ±3 kJ/mol)

| isomer | energy |
|---|---|
| CC(C)C1(CO)CCCN1 | 0 |
| CN[C@@]1(CO)CCC[C@H]1C | 3 |
| CNC1(C(C)C)CCOC1 | 42 |
| CC(C)[C@@]1(CO)NC[C@@H]1C | 62 |
| C=CC(CO)(NC)C(C)C | 85 |
| CN[C@@]1(C(C)C)CO[C@H]1C | 106 |
| CC(C)[C@@]1(CO)[C@@H](C)N1C | 108 |

| isomer | energy |
|---|---|
| C=C(C)C(=O)CBr | 0 |
| C=C(C)/C(O)=C/Br | 25 |
| CC1=C(O)C(Br)C1 | 54 |